Lowest calculated barriers found (gas phase, electronic energies; closed-shell steps only)

Reactant: CP(C)c1ccc(B(O)O)cc1
Product: C=[P+](C)C1=CCC(=[B-](O)O)C=C1
Barrier: 4.44 ± 0.04 eV
Reaction energy: +3.20 ± 0.10 eV